Retro-[4+2] cycloaddition, calculated (gas phase, electronic energies; products apart; closed-shell steps only)

reaction energy, barrier in kcal/mol
- FC1=C(Br)CC=NO1 → C#N.C=C(Br)C(=O)F: -30.6 ± 0.6, 12.3 ± 0.6
- CO[C@H]1C=C(N)O[C@@H](O)N1 → CO/C=C/C(N)=O.N=CO: 3.4 ± 0.7, 28.8 ± 0.7
- ClC1=C=CCSC1 → C=CC#CCl.C=S: 31.2 ± 0.5, 41.7 ± 0.5
- CC1=CNCCO1 → C=C.CC(=O)C=N: 18.8 ± 0.5, 54.5 ± 0.5
- CC1(C)C[SiH2]C(N)=CN1N → C=C(C)C.N/N=C/C(N)=[SiH2]: 47.1 ± 0.7, 55.5 ± 0.7
- O=C=C1N=NCC2SNN12 → C1=NNS1.C=NN=C=C=O: 37.7 ± 0.7, 57.3 ± 0.7
- CC1CC(Cl)=C(O)CS1 → C=C(O)C(=C)Cl.CC=S: 44.9 ± 0.6, 57.5 ± 0.7
- C=C[C@H](C)[C@H]1CCN=CN1 → C=CC(C)C=C.C=NC=N: 45.8 ± 0.7, 62.8 ± 0.7
- CC1C=NOCC1=O → C/C=C/N=O.C=C=O: 43.7 ± 2.1, 72.3 ± 0.6
- CC1(C)CC=NOC1=N → C=CN=O.CC(C)=C=N: 65.3 ± 0.6, 79.5 ± 0.7